Loss of formic acid, calculated (gas phase, electronic energies; products apart; closed-shell steps only)

(reaction energy; eV)
O=C(O)C/C(S)=N\O>>C=C(S)N=O.O=CO  1.72 ± 0.02
CC(P)OC=O>>C=CP.O=CO  0.70 ± 0.02
C=C[C@@](N)(O)[C@H](C=O)CS>>C=C/C(N)=C\CS.O=CO  0.18 ± 0.03
O=C=C(/C=N/O)C(O)O>>O=CO.OC#C/C=N/O  1.46 ± 0.03
C/C(CC(=O)O)=N/O>>C=C(C)N=O.O=CO  1.83 ± 0.02
CC(P)OC=O>>CC=P.O=CO  0.58 ± 0.02
O=C(O)CC/C(CC(=O)O)=N/O>>C=C(CCC(=O)O)N=O.O=CO  1.88 ± 0.04
C=NC(O)O>>C=N.O=CO  0.08 ± 0.02
CC(Br)OC=O>>C=CBr.O=CO  0.81 ± 0.02
O=C=C(/C=N/O)C(O)O>>O=C=C/C=N/O.O=CO  0.04 ± 0.03
O=COC(O)NS>>O=CNS.O=CO  0.18 ± 0.02
CCC/C(CC(=O)O)=N/O>>C=C(CCC)N=O.O=CO  1.87 ± 0.03